Calculated reactions, lowest barriers found (electronic energies, gas phase; products apart; closed-shell steps only; machine-learned potential)

CC[C@@]1(Br)[C@H](O)CC1(C)C

| product | barrier (kcal/mol) | reaction energy (kcal/mol) | kind |
|---|---|---|---|
| Br.C/C=C1/C(O)CC1(C)C | 55.8 ± 0.8 | 24.0 ± 0.8 | loss of hydrogen bromide |
| CCC(Br)C(C)(C)CC=O | 79.5 ± 0.7 | -6.3 ± 0.7 |  |
| CCC(Br)(C=O)C(C)(C)C | 81.6 ± 0.7 | -6.7 ± 0.7 |  |
| C=C(C)C[C@@H](O)[C@H](Br)CC | 91.8 ± 0.7 | -1.2 ± 0.7 |  |

* * *

CO[C@@]1(OCN)C[C@@H]1CC#N

| product | barrier (kcal/mol) | reaction energy (kcal/mol) | kind |
|---|---|---|---|
| C=N.CO[C@@]1(O)C[C@@H]1CC#N | 48.7 ± 0.8 | 17.9 ± 0.8 |  |
| C=C(CC#N)C(OC)OCN | 73.6 ± 0.8 | -8.1 ± 0.8 |  |
| CO/C(=C\CCC#N)OCN | 79.6 ± 0.8 | -10.2 ± 0.8 |  |
| CO.N#CCC1C=C1OCN | 80.8 ± 0.8 | 43.8 ± 0.8 | loss of methanol |
| CO[C@H]1C[C@@H]1CC#N.NC=O | 94.7 ± 0.8 | -3.8 ± 0.8 |  |
| CO[C@@]12C[C@@H]1C[C]N[C@H](N)O2 | 95.7 ± 2.2 | 39.5 ± 0.8 |  |